Isomers by computed energy, kcal/mol (gas phase, electronic energies; best shapes found; machine-learned potential, ±0.8 kcal/mol)

NC/C=C/c1ccc(C(F)(F)F)cc1 < FC(F)(F)c1ccc(CC2CN2)cc1 < FC(F)(F)C1=CC/C(=C\C2CN2)C=C1
0.0, 11.6, 40.5

NCC(Cc1ccco1)B(O)O < NC[C@@H]1C[C@@]2(CC=CO2)OB1O < N[C@@H]1[C@H](B(O)O)C[C@@]12C=CCO2 < OB(O)[C@@H]1CN[C@@H]2C=CO[C@H]2C1 < NC[C@@]1(B(O)O)C[C@@]12C=CCO2
0.0, 6.6, 20.3, 20.4, 23.3

CSCC(CN)c1ccc(C)cc1 < CSC[C@@H]1CN[C@@H]2CC(C)=CC=C12 < CSC[C@@H]1CN[C@H]2C=C(C)C=C[C@H]12
0.0, 22.4, 28.9

C[C@@H]1B(Cl)CO[C@@]1(C)O < CC1=[O+]C(O)[BH-](Cl)C1C < CC1[BH-](Cl)C=[O+]C1(C)O < C=C(O)C(C)[BH-](Cl)C=[OH+]
0.0, 16.6, 23.3, 34.1